Calculated reactions, lowest barriers found (electronic energies, gas phase; reactants and products apart; machine-learned potential)

reactant: NC(=O)Cc1ccncc1.P
product: NC(O)(P)Cc1ccncc1
reaction energy: 4.6 ± 0.8 kcal/mol
barrier: 52.5 ± 0.8 kcal/mol

reactant: NC(=O)Cc1ccncc1.P
product: N.O=C(P)Cc1ccncc1
reaction energy: 11.6 ± 0.8 kcal/mol
barrier: 56.6 ± 0.8 kcal/mol

reactant: NC(=O)Cc1ccncc1.P
product: NC(=O)CC1(P)C=CN=CC1
reaction energy: 9.6 ± 0.8 kcal/mol
barrier: 57.1 ± 2.1 kcal/mol

reactant: NC(=O)Cc1ccncc1.P
product: NC(=O)CC1=CC=NCC1P
reaction energy: 6.7 ± 0.8 kcal/mol
barrier: 58.1 ± 2.1 kcal/mol

reactant: NC(=O)Cc1ccncc1.P
product: NC(Cc1ccncc1)OP
reaction energy: -2.0 ± 0.8 kcal/mol
barrier: 63.6 ± 0.8 kcal/mol

reactant: NC(=O)Cc1ccncc1.P
product: NC(=O)CC1C=CN(P)C=C1
reaction energy: 4.0 ± 0.8 kcal/mol
barrier: 65.0 ± 0.8 kcal/mol

reactant: N=NN1SC(F)=C1Br
product: N=N/N=C(/Br)C(F)=S
reaction energy: -18.7 ± 0.6 kcal/mol
barrier: 21.9 ± 2.1 kcal/mol

reactant: N=NN1SC(F)=C1Br
product: N=N/N=C(\Br)C(F)=S
reaction energy: -22.4 ± 0.6 kcal/mol
barrier: 25.1 ± 2.1 kcal/mol

reactant: N=NN1SC(F)=C1Br
product: FC1=[S+]N2[N-]NC12Br
reaction energy: 43.9 ± 2.1 kcal/mol
barrier: 49.0 ± 0.7 kcal/mol

reactant: C#N.CC(=O)NCCO
product: C/C(=N/CCO)OC=N
reaction energy: 9.5 ± 0.6 kcal/mol
barrier: 50.1 ± 0.7 kcal/mol

reactant: C#N.CC(=O)NCCO
product: CC(=O)NCCOC=N
reaction energy: -12.2 ± 0.6 kcal/mol
barrier: 55.4 ± 0.6 kcal/mol

reactant: C#N.CC(=O)NCCO
product: CC(=O)N(C=N)CCO
reaction energy: -7.9 ± 0.6 kcal/mol
barrier: 62.1 ± 0.7 kcal/mol

reactant: CC(N)=O.[N-]=[N+]=N
product: CC(=N)O.[N-]=[N+]=N
reaction energy: 10.6 ± 0.5 kcal/mol
barrier: 11.5 ± 0.5 kcal/mol

reactant: CC(N)=O.[N-]=[N+]=N
product: CC(N)(O)N=[N+]=[N-]
reaction energy: 2.3 ± 0.5 kcal/mol
barrier: 19.3 ± 0.5 kcal/mol

reactant: CC(N)=O.[N-]=[N+]=N
product: CC1(N)NN=NO1
reaction energy: 16.9 ± 0.5 kcal/mol
barrier: 36.4 ± 0.5 kcal/mol

reactant: CC(N)=O.[N-]=[N+]=N
product: CC(=O)[NH2+][NH-].N#N
reaction energy: 12.4 ± 0.5 kcal/mol
barrier: 38.7 ± 0.6 kcal/mol

reactant: CC(N)=O.[N-]=[N+]=N
product: CC1(N)N=NNO1
reaction energy: 31.9 ± 0.5 kcal/mol
barrier: 50.0 ± 0.5 kcal/mol

reactant: C=CCOCC#CC#N
product: C=CC.N#CC#CC=O
reaction energy: 8.0 ± 0.6 kcal/mol
barrier: 45.5 ± 0.6 kcal/mol

reactant: C=CCOCC#CC#N
product: CC1COC=C=C1C#N
reaction energy: -1.6 ± 0.6 kcal/mol
barrier: 50.1 ± 2.1 kcal/mol

reactant: C#N.COCCC(N)=O
product: COCCC(=N)OC=N
reaction energy: 10.0 ± 0.6 kcal/mol
barrier: 49.9 ± 0.7 kcal/mol

reactant: C#N.COCCC(N)=O
product: COCCC(=O)NC=N
reaction energy: -7.8 ± 0.6 kcal/mol
barrier: 64.9 ± 0.7 kcal/mol

reactant: C=COC.N#CCCC(N)=O
product: COC(C)OC(=N)CCC#N
reaction energy: -7.6 ± 0.8 kcal/mol
barrier: 43.6 ± 0.8 kcal/mol

reactant: C#N.NC(=O)COC(F)(F)F
product: N=COC(=N)COC(F)(F)F
reaction energy: 9.0 ± 0.8 kcal/mol
barrier: 34.4 ± 0.8 kcal/mol

reactant: C#N.NC(=O)COC(F)(F)F
product: N=CO/C(N)=C\OC(F)(F)F
reaction energy: 19.2 ± 0.8 kcal/mol
barrier: 50.3 ± 0.8 kcal/mol

reactant: C#N.NC(=O)COC(F)(F)F
product: N=CC(OC(F)(F)F)C(N)=O
reaction energy: -7.6 ± 0.8 kcal/mol
barrier: 99.5 ± 0.8 kcal/mol